Calculated barriers (electronic energies, gas phase; machine-learned potential, ±0.7 kcal/mol)

CC1=C(C#N)C=C=CO1

| product | barrier (kcal/mol) |
|---|---|
| C#C/C=C(/C#N)C(C)=O | 11.6 |
| C=C1OC=C=CC1=C=N | 68.2 |
| CC1OC#CC=C1C#N | 78.2 |
| C=C1OC=CC=C1C#N | 81.6 |